Lowest calculated barriers found (gas phase, electronic energies; reactants and products apart; ±0.6 kcal/mol)

# C=COCCl.OC12CN1S2
  C[C@H](OCCl)O[C@]12CN1S2   ΔE = -22.1 kcal/mol, barrier 35.5 kcal/mol
  ClCOCCOC12CN1S2   ΔE = -13.9 kcal/mol, barrier 55.2 kcal/mol
# NC(=O)C1COOO1
  C=O.NC(=O)/C=[O+]\[O-]   ΔE = 5.7 kcal/mol, barrier 21.1 kcal/mol
  N=C(O)C1COOO1   ΔE = 13.1 kcal/mol, barrier 48.6 kcal/mol